Isomers, calculated energies in kcal/mol (gas phase, electronic energies; best shapes found; ±0.6 kcal/mol)

C/N=C(\N)CCC(C)=N  0.0
C=NC(N)CCC(C)=N  15.7
CC1=NN(C)C(N)CC1  15.8
CC/C(C)=N\N(C)C=N  28.4
CN/N=C(/C)CCC=N  32.7
CC1=N[NH+](C)C(N)[CH-]C1  80.5

---

CNC(=N)C(C)(O)F  0.0
COC(C)(F)C(=N)N  6.9
CNC(=[NH2+])C(C)([O-])F  14.4

---

[O-]c1cccc(C(F)(F)F)c1  0.0
[O-]/C=C1\C=CC=C1C(F)(F)F  8.1
Oc1[c-]c(C(F)(F)F)ccc1  34.8
Oc1[c-]ccc(C(F)(F)F)c1  37.4
Oc1cc[c-]c(C(F)(F)F)c1  48.2
Oc1c[c-]cc(C(F)(F)F)c1  48.4

---

ClCC1CCS1  0.0
CC[C@@H]1S[C@@H]1Cl  0.7
CCS/C=C\Cl  3.5
CCS[C]CCl  45.6